Calculated barriers (gas phase, no zero-point energy; from a machine-learned potential)

reaction, barrier (kJ/mol)
C#C/C(S)=C(\C)CC -> C=C=C(S)C(=C)CC | 215 ± 2
C#C/C(S)=C(\C)CC -> C=C1S/C1=C(/C)CC | 250 ± 9
C#C/C(S)=C(\C)CC -> C.C#CC(=S)C(=C)C | 283 ± 2
C#C/C(S)=C(\C)CC -> C=C=C(S)/C(C)=C\C | 325 ± 2
C#C/C(S)=C(\C)CC -> C=C=C(S)C1(C)CC1 | 344 ± 2